Isomers, calculated energies in kJ/mol (gas phase, no zero-point energy; best shapes found; machine-learned potential, ±2 kJ/mol)

isomer,energy
CC1NCCC1=S,0
C/C=C1\CC(N)S1,33
C/C=C(/S)CC=N,44
C=CC(=S)CCN,50

isomer,energy
CNC(=O)Cc1ccccc1,0
CN1C(=O)CC2=CC=CCC21,79
CNC(=O)[C@H]1[C@@H]2C=CC=C[C@@H]21,140

isomer,energy
C[C@@H]1COC(=S)[C@@H]1O,0
CC(CO)C(=O)C=S,61
OC[C@@H]1C[C@]1(O)C=S,127
CC(CO)C(O)=C=S,133

isomer,energy
Nc1ccc(C2NC(=O)NC2=O)cc1,0
Nc1ccc(CNC(=O)N=C=O)cc1,63
NC(=O)C(N=C=O)c1ccc(N)cc1,68
Nc1ccc([C@@]23NC(=O)N[C@@H]2O3)cc1,135